Computed reactions, easiest found (gas phase, no zero-point energy; relative to separate molecules; ±0.04 eV)

From BO.c1coc(-c2ccco2)c1

| product | barrier (eV) | reaction energy (eV) |
|---|---|---|
| OBC1C=C(c2ccco2)OC1 | 1.20 | -0.65 |
| BOC1C=C(c2ccco2)OC1 | 2.18 | +0.11 |
| BOC1(c2ccco2)CC=CO1 | 2.25 | +0.14 |
| BO[C@@H]1C=C[C@@H](c2ccco2)O1 | 2.57 | +0.20 |
| OBC1C=CO/C1=C1\CC=CO1 | 2.84 | +0.02 |